Computed reactant, transition state and product (gas phase, no zero-point energy; machine-learned potential, ±1.9 kJ/mol)

CO/C=C(\C)CC(O)=C=O → COCC1(C)C=C(O)C1=O

Reactant (Å):
C 0.666 1.545 -2.893
O -0.107 1.508 -1.706
C -0.192 0.270 -1.148
C -0.643 0.075 0.094
C -1.064 1.203 0.984
C -0.736 -1.327 0.627
C 0.359 -1.640 1.605
O 0.317 -2.822 2.340
C 1.445 -0.890 1.703
O 2.397 -0.221 1.790
H 0.604 2.558 -3.274
H 1.708 1.296 -2.689
H 0.268 0.854 -3.639
H 0.104 -0.557 -1.785
H -0.816 2.164 0.542
H -2.143 1.171 1.155
H -0.580 1.133 1.959
H -1.693 -1.460 1.142
H -0.712 -2.056 -0.186
H -0.252 -2.682 3.101

Transition state (Å), 217 kJ/mol above it:
C 0.367 0.918 -2.918
O -0.099 1.153 -1.590
C -0.008 0.100 -0.774
C -0.225 0.281 0.708
C -0.903 1.538 1.171
C -0.836 -1.108 0.865
C 0.377 -1.588 1.428
O 0.820 -2.792 1.830
C 1.037 -0.288 1.424
O 2.101 0.175 1.771
H 0.276 1.858 -3.451
H 1.409 0.601 -2.899
H -0.245 0.157 -3.400
H 0.770 -0.635 -1.018
H -0.246 2.394 1.028
H -1.824 1.721 0.617
H -1.138 1.463 2.232
H -1.862 -1.284 1.163
H -0.911 -1.175 -0.460
H 0.070 -3.370 1.997

Product (Å), at -44 kJ/mol:
C 0.707 1.207 -2.753
O 0.384 1.217 -1.382
C -0.142 -0.018 -0.967
C -0.357 -0.000 0.535
C -1.142 1.215 0.996
C -0.809 -1.354 1.089
C 0.327 -1.592 1.778
O 0.824 -2.548 2.573
C 0.932 -0.296 1.360
O 1.950 0.295 1.582
H 1.089 2.192 -3.003
H 1.473 0.457 -2.969
H -0.176 0.995 -3.365
H 0.542 -0.834 -1.234
H -0.617 2.126 0.723
H -2.125 1.233 0.524
H -1.279 1.193 2.076
H -1.733 -1.901 0.967
H -1.101 -0.209 -1.472
H 0.182 -3.257 2.666

Changing bonds at start, saddle and product (Å; atoms numbered as listed): C6–H19 1.09, 1.33, 2.82; C3–H19 2.57, 1.59, 1.10; C4–C9 2.81, 1.56, 1.56